Calculated reactions and barriers (gas phase, electronic energies; products apart; closed-shell steps only; machine-learned potential)

C/C(Br)=C(\C[OH:1])C[C:2]#CN>>C/C(Br)=C1\C[O:1][CH:2]([C]N)C1
broken O1–H3; formed O1–C2, C2–H3
barrier 52.0 ± 0.7 kcal/mol   ΔE 1.5 ± 0.7 kcal/mol

C/[C:1](Br)=[C:2](\CO)C[C:3]#C[NH2:4]>>C[C@@H:1](Br)[C@:2]1(CO)C[C:3]1=C=[NH:4]
broken N4–H5; formed C1–H5, C2–C3
barrier 52.3 ± 0.7 kcal/mol   ΔE 2.0 ± 0.7 kcal/mol

C/C(Br)=C(\C[OH:1])C[C:2]#[C:3]N>>C/C(Br)=C1\C[O:1]/[C:2](=[CH:3]/N)C1
broken O1–H4; formed O1–C2, C3–H4
barrier 53.1 ± 0.7 kcal/mol   ΔE -26.8 ± 0.7 kcal/mol

C/C(Br)=C(\C[OH:1])C[C:2]#[C:3]N>>C/C(Br)=C1\C[O:1][C:3](N)=[CH:2]C1
broken O1–H4; formed O1–C3, C2–H4
barrier 74.0 ± 0.7 kcal/mol   ΔE -35.0 ± 0.7 kcal/mol

* * *

C/C(=C(\Br)C#C[NH:1]Br)[P:2](C)C>>CC(C(Br)=C=C=[N:1]Br)=[PH:2](C)C
broken N1–H3; formed P2–H3
barrier 29.7 ± 0.8 kcal/mol   ΔE 10.0 ± 0.8 kcal/mol

C/C(=C(\Br)[C:1]#C[NH:2][Br:3])P(C)[CH3:4]>>CC1=C(Br)[C:1](=C=[NH:2])[CH2:4]P1C.[BrH:3]
broken N2–Br3, C4–H5; formed C1–C4, Br3–H5
barrier 44.3 ± 0.8 kcal/mol   ΔE -39.8 ± 0.8 kcal/mol

C/C(=C(\Br)C#[C:1]NBr)[P:2](C)[CH3:3]>>C/C(C(Br)=C=[C:1](NBr)[CH3:3])=[P:2]\C
broken P2–C3; formed C1–C3
barrier 57.3 ± 0.8 kcal/mol   ΔE -4.8 ± 0.8 kcal/mol

CP(C)/C(=C(/Br)C#[C:2]NBr)[CH3:1]>>CP(C)C(C(Br)=C=[CH:2]NBr)=[CH2:1]
broken C1–H3; formed C2–H3
barrier 65.2 ± 0.8 kcal/mol   ΔE -3.2 ± 0.8 kcal/mol

* * *

CC(=[CH2:1])[CH:2](CC1CC1)N[NH2:3]>>CC([CH3:1])=[C:2](CC1CC1)N[NH2:3]
broken C2–H4, N3–H5; formed C1–H5, N3–H4
barrier 67.8 ± 0.7 kcal/mol   ΔE -0.8 ± 0.7 kcal/mol

C=C(C)[CH:1](CC1CC1)[NH:2][NH2:3]>>C=C(C)[C:1](CC1CC1)=[NH:2].[NH3:3]
broken C1–H4, N2–N3; formed N3–H4
barrier 71.5 ± 0.7 kcal/mol   ΔE -15.9 ± 0.7 kcal/mol

C=C(C)C(NN)[CH2:1][CH:2]1C[CH2:3]1>>C=C(C)C(NN)/[CH:1]=[CH:2]\C[CH3:3]
broken C1–H4, C2–C3; formed C3–H4
barrier 80.9 ± 2.1 kcal/mol   ΔE -4.6 ± 0.7 kcal/mol

C[C:2](C(CC1CC1)N[NH2:3])=[CH2:1]>>C[C:2]1([CH3:1])C(CC2CC2)N[NH:3]1
broken N3–H4; formed C1–H4, C2–N3
barrier 89.9 ± 0.7 kcal/mol   ΔE 3.6 ± 0.7 kcal/mol

* * *

C[C@H]1CCC[C@]1([NH2:1])[SH:2]>>C[C@H]1CCC[C@]1([NH3+:1])[S-:2]
broken S2–H3; formed N1–H3
barrier 30.4 ± 0.6 kcal/mol   ΔE 20.1 ± 0.6 kcal/mol

C[C@H]1CCC[C@:1]1([NH2:2])[SH:3]>>CC1CCC[C:1]1=[NH:2].[SH2:3]
broken C1–S3, N2–H4; formed S3–H4
barrier 38.2 ± 0.6 kcal/mol   ΔE 12.5 ± 0.6 kcal/mol

C[C@H]1CC[CH2:1][C@:2]1(N)[SH:3]>>CC1CC[CH:1]=[C:2]1N.[SH2:3]
broken C1–H4, C2–S3; formed S3–H4
barrier 41.0 ± 0.6 kcal/mol   ΔE 15.1 ± 0.6 kcal/mol

C[C@H:1]1CCC[C@:2]1(N)[SH:3]>>C[CH2:1]CCC[C:2](N)=[S:3]
broken C1–C2, S3–H4; formed C1–H4
barrier 67.7 ± 0.6 kcal/mol   ΔE -3.8 ± 0.6 kcal/mol

C[C@H]1CC[CH2:1][C@@:2]1(S)[NH2:3]>>CC1CC[CH:1]=[C:2]1S.[NH3:3]
broken C1–H4, C2–N3; formed N3–H4
barrier 76.6 ± 0.6 kcal/mol   ΔE 12.7 ± 0.6 kcal/mol

* * *

C=C/C(C#[C:1]C)=N/[N:2](C)[F:3]>>C=CC(=C=[C:1](C)[F:3])/N=[N:2]/C
broken N2–F3; formed C1–F3
barrier 29.1 ± 0.8 kcal/mol   ΔE -31.0 ± 0.7 kcal/mol

* * *

C/C(S)=C1\C[C:1]([NH2:2])([F:3])C=CO1>>C/C(S)=C1\C[C:1](=[NH:2])C=CO1.[FH:3]
broken C1–F3, N2–H4; formed F3–H4
barrier 41.3 ± 0.8 kcal/mol   ΔE 11.2 ± 0.8 kcal/mol

C/C(=C1\CC(N)(F)[CH:2]=CO1)[SH:1]>>C/C(=C1\CC(N)(F)[CH2:2]C=[O+]1)[S-:1]
broken S1–H3; formed C2–H3
barrier 56.5 ± 0.8 kcal/mol   ΔE 30.6 ± 2.1 kcal/mol

C/C(S)=[C:1]1\[CH2:2][C:3](N)(F)C=C[O:4]1>>CC(S)=[C:1]=[CH2:2].N/[C:3](F)=C/C=[O:4]
broken C1–O4, C2–C3
barrier 74.6 ± 0.8 kcal/mol   ΔE 42.4 ± 0.8 kcal/mol

C/C([SH:1])=[C:2]1\CC(N)(F)C=CO1>>CC(=[S:1])[C@H:2]1C[C@](N)(F)C=CO1
broken S1–H3; formed C2–H3
barrier 81.6 ± 0.8 kcal/mol   ΔE -1.1 ± 0.8 kcal/mol